Lowest calculated barriers found (gas phase, no zero-point energy; reactants and products apart; closed-shell steps only; from a machine-learned potential)

Start: C/N=C(/F)N=N
- C=N/C(F)=N\N: ΔE -8.7 ± 0.4 kcal/mol; Ea = 36.5 ± 0.8 kcal/mol  ([1,5] hydrogen shift)

* * *

Start: C=C(O)C(=C)O.CP(O)C#CF
- CP(O)C1=C(F)CC(O)=C(O)C1: ΔE -74.3 ± 0.8 kcal/mol; Ea = 16.3 ± 0.9 kcal/mol  ([4+2] cycloaddition)
- C=C(O)C(=C)O/C(F)=C/P(C)O: ΔE -43.7 ± 0.8 kcal/mol; Ea = 41.4 ± 0.9 kcal/mol  (addition)

* * *

Start: COC[C@H]1C=NCC[C@@H]1O
- C=CO.C=N/C=C/COC: ΔE 46.5 ± 0.7 kcal/mol; Ea = 67.6 ± 0.7 kcal/mol  (retro-[4+2] cycloaddition)
- COCC1C=CCN=C1.O: ΔE 15.4 ± 0.7 kcal/mol; Ea = 74.4 ± 0.7 kcal/mol  (loss of water)
- C=NCC(COC)C(=C)O: ΔE 20.9 ± 0.7 kcal/mol; Ea = 84.6 ± 2.1 kcal/mol
- COCC/C=N\CCC=O: ΔE 15.8 ± 0.7 kcal/mol; Ea = 92.1 ± 0.7 kcal/mol
- CC/N=C\C(C=O)COC: ΔE 17.4 ± 0.7 kcal/mol; Ea = 94.0 ± 0.7 kcal/mol

* * *

Start: CC#CC(OC)(OC)OC
- C=O.CC=C=C(OC)OC: ΔE 21.2 ± 0.4 kcal/mol; Ea = 47.8 ± 0.4 kcal/mol  (loss of formaldehyde)
- C=C=C=C(OC)OC.CO: ΔE 31.3 ± 0.4 kcal/mol; Ea = 68.1 ± 0.4 kcal/mol  (loss of methanol)
- C=O.CC#CC(OC)OC: ΔE 20.8 ± 0.4 kcal/mol; Ea = 74.2 ± 0.4 kcal/mol  (loss of formaldehyde)
- CC#CC(=O)OC.COC: ΔE -3.6 ± 0.4 kcal/mol; Ea = 75.2 ± 0.4 kcal/mol
- CC#CC.COC(=O)OC: ΔE -24.9 ± 0.4 kcal/mol; Ea = 94.4 ± 0.4 kcal/mol